Calculated barriers (gas phase, electronic energies; relative to separate molecules; closed-shell steps only; machine-learned potential)

product, barrier (kcal/mol)

From C#N.C=C=CCC=C
C=C/C=C/C(=C)C=N	28.8 ± 0.6  (addition)
C=CCC#CCC=N	33.0 ± 0.6  (addition)
C#CC(C=N)CC=C	33.9 ± 0.6  (addition)
C=C=C/C=C/CC=N	35.1 ± 0.6  (addition)
C=C/C=C\C(=C)N=C	39.3 ± 0.6  (addition)
C#CC(CC=C)N=C	41.5 ± 0.6  (addition)
C=C=C/C=C\CN=C	42.2 ± 0.6  (addition)

---

From C#[N+][O-].C=C=COC(F)(F)F
FC(F)(F)O/C=C1\C=NOC1	10.4 ± 0.8  ([3+2] cycloaddition)
FC(F)(F)O/C=C1\CC=NO1	12.1 ± 0.8  ([3+2] cycloaddition)

---

From COC(=O)C(O)CS(C)(=O)=O
C=S1(=O)CC(O)C(O)(OC)O1	58.5 ± 0.8
COC1(O)OS(C)(=O)=CC1O	61.0 ± 0.8
COC(=O)C(O)C=S(C)(=O)O	63.7 ± 0.8  ([1,3] hydrogen shift)
C=S(=O)(O)CC(O)C(=O)OC	64.8 ± 0.8  ([1,3] hydrogen shift)

---

From C=C=CC(C)(C)C.Cl
C/C(Cl)=C\C(C)(C)C	36.9 ± 0.6  (addition)
C=CC(Cl)C(C)(C)C	37.2 ± 0.6  (addition)
C=C(Cl)CC(C)(C)C	38.4 ± 0.6  (addition)
CC(C)(C)/C=C\CCl	45.4 ± 0.6  (addition)

---

From C=C=Cc1ccc(OC)cc1.C=P
C=C=CC1=C[C@@H]2CP[C@H]1C=C2OC	16.2 ± 1.0  ([4+2] cycloaddition)

---

From OCCCC(O)c1ccccc1
O.OCC/C=C/c1ccccc1	72.5 ± 0.5  (loss of water)
C=O.CCC(O)c1ccccc1	94.4 ± 0.5  (loss of formaldehyde)

---

From CC(=O)NCC(O)C(C)C
C/C(O)=N\CC(O)C(C)C	46.5 ± 0.7  ([1,3] hydrogen shift)
CC(=O)N/C=C/C(C)C.O	65.0 ± 0.7  (loss of water)
CC(=O)NCC=C(C)C.O	70.4 ± 0.7  (loss of water)
C.CC(C)C(O)CN=C=O	86.6 ± 0.7  (loss of methane)
CC(=O)NCC=O.CCC	89.6 ± 0.7
C=NC(C)=O.CC(C)CO	120.2 ± 0.7

---

From C=C=C[C@@H](N)[C@H](C)N
C=C1[CH-][C@@H](N)[C@H](C)[NH2+]1	34.1 ± 0.6  (ring closure (ring of 5))
C#CC.CC(N)C=N	51.4 ± 0.6
C=C/C=C\N.CC=N	52.3 ± 0.6
C#C/C=C/C(C)N.N	58.9 ± 0.6  (loss of ammonia)
C=C[C@@H]1N[C@@H](C)[C@@H]1N	61.5 ± 2.1
C=C=CCN.CC=N	102.4 ± 0.6